Lowest calculated barriers found (gas phase, no zero-point energy; relative to separate molecules; from a machine-learned potential, ±0.8 kcal/mol)

**C=CCCSS.NN=C=CCO**
* N/N=C(\C=C\O)CCCCSS, barrier 32.0 kcal/mol   ΔE -45.3 kcal/mol
* N/N=C\C(CO)C/C=C/CSS, barrier 35.4 kcal/mol   ΔE -36.0 kcal/mol